Calculated reactions, lowest barriers found (electronic energies, gas phase; reactants and products apart; closed-shell steps only)

**CN(C)C1=NC1=O.CNC#CN=O**
1. CN=C=C(N=O)C1(N(C)C)NC1=O; energy change -32.3 ± 0.9 kcal/mol, activation energy 19.8 ± 0.9 kcal/mol  (addition)
2. CN(C)C(=N)C(=O)N(C)C#CN=O; energy change -41.3 ± 0.9 kcal/mol, activation energy 31.1 ± 0.9 kcal/mol

* * *

**C=C(C)/C(O)=C(\C)N**
1. CC1=C(O)C(C)(N)C1; energy change 6.1 ± 0.6 kcal/mol, activation energy 38.9 ± 0.6 kcal/mol  (ring closure (ring of 4))
2. C=C(C)[C@]1(O)C[C@H]1N; energy change 14.0 ± 0.6 kcal/mol, activation energy 75.6 ± 0.6 kcal/mol

* * *

**C=C(C)N(C)C/N=C/C**
1. C=NC(C)C/C(C)=N/C; energy change -2.9 ± 0.6 kcal/mol, activation energy 32.3 ± 0.6 kcal/mol  ([3,3] sigmatropic shift)
2. C=C1CN(CC)CN1C; energy change -3.1 ± 0.6 kcal/mol, activation energy 57.0 ± 0.6 kcal/mol

* * *

**CC(C)(Br)CC#N**
1. Br.CC(C)=CC#N; energy change 17.9 ± 0.5 kcal/mol, activation energy 51.0 ± 0.5 kcal/mol  (loss of hydrogen bromide)
2. Br.C=C(C)CC#N; energy change 22.6 ± 0.5 kcal/mol, activation energy 53.5 ± 0.5 kcal/mol  (loss of hydrogen bromide)
3. CC(CBr)CC#N; energy change 2.1 ± 0.5 kcal/mol, activation energy 68.9 ± 0.5 kcal/mol
4. CC(C)(C#N)CBr; energy change 3.3 ± 0.5 kcal/mol, activation energy 76.1 ± 0.5 kcal/mol
5. C=C(C)Br.C=C=N; energy change 53.1 ± 0.5 kcal/mol, activation energy 76.5 ± 0.5 kcal/mol

* * *

**CO[C@]1(CO)CC[C@H]1N**
1. C=C(CO)OC.C=CN; energy change 19.3 ± 0.6 kcal/mol, activation energy 63.2 ± 2.1 kcal/mol  (retro-[2+2] cycloaddition)
2. CCC(C=N)(CO)OC; energy change -5.4 ± 0.6 kcal/mol, activation energy 87.6 ± 0.6 kcal/mol
3. COC1(CO)C=CC1.N; energy change 23.2 ± 0.6 kcal/mol, activation energy 91.3 ± 0.7 kcal/mol  (loss of ammonia)
4. COC(CO)CCC=N; energy change -1.6 ± 0.6 kcal/mol, activation energy 95.7 ± 0.6 kcal/mol
5. C=O.CO[C@@H]1CC[C@H]1N; energy change 23.0 ± 0.6 kcal/mol, activation energy 96.9 ± 0.6 kcal/mol  (loss of formaldehyde)

* * *

**CO/C(O)=C(/CO)CF**
1. C=C(CF)C(=O)OC.O; energy change -12.4 ± 0.6 kcal/mol, activation energy 20.6 ± 0.6 kcal/mol  (loss of water)